Calculated reactions, lowest barriers found (gas phase, electronic energies; products apart; machine-learned potential)

# CC=C=C=C(C)OCC

| product | barrier (kcal/mol) | reaction energy (kcal/mol) |
|---|---|---|
| CC#C/C=C/C.CC=O | 47.1 ± 0.4 | 0.1 ± 0.4 |
| C=C(C#CCC)OCC | 62.2 ± 0.4 | -4.8 ± 0.4 |
| CC=C=C(CC)C(C)=O | 63.8 ± 2.0 | -29.5 ± 0.4 |

# S=CB1SCCC1Cl

| product | barrier (kcal/mol) | reaction energy (kcal/mol) |
|---|---|---|
| Cl[C@@H]1CCSB2S[C@H]21 | 49.1 ± 0.6 | -3.0 ± 0.6 |
| S=C[BH-]1[S+]=CCC1Cl | 63.2 ± 0.6 | 33.0 ± 0.6 |
| C=CC(Cl)B(S)C=S | 78.6 ± 0.6 | 20.0 ± 0.6 |

# C=C1SCC1(C)OCF

| product | barrier (kcal/mol) | reaction energy (kcal/mol) |
|---|---|---|
| CC1=C(C)SC1.O=CF | 45.9 ± 0.6 | -1.7 ± 0.6 |
| C=C1CSC1=C.OCF | 66.5 ± 0.7 | 22.1 ± 0.6 |
| C=C1SC=C1C.OCF | 70.4 ± 0.6 | 23.5 ± 0.6 |
| C#CC(C)(CS)OCF | 88.1 ± 2.1 | 21.1 ± 0.6 |